[1,3] hydrogen shift, calculated (gas phase, no zero-point energy; closed-shell steps only; machine-learned potential, ±0.6 kcal/mol)

(reaction energy, barrier; kcal/mol)
CC1=C=CSC(C)(C)C1=O → C=C1C=CSC(C)(C)C1=O: -36.3, 53.6
O=C1CNC(O)C1 → OC1=CNC(O)C1: 11.9, 79.6
CCC(C)[BH-](C)/[N+](=C\N)CCl → CCC(C)B(C)N(CN)CCl: -21.6, 32.4
CC(=S)CCOCO → C/C(S)=C/COCO: 2.9, 56.4
C=C(S)N(P)OC → C=C([S-])[NH+](P)OC: 20.6, 37.2
CNCC(=O)OC(C)=O → C=C(O)OC(=O)CNC: 20.5, 77.0
CN=C=C(C)NC → C/N=C/C(C)=N/C: -19.3, 42.8
C=C1NCC=C[B-]12O[N+]2(C)C → CC1=NCC=C[B-]12O[N+]2(C)C: -3.2, 58.3
NC1=CC(=O)NC1=O → NC1=CC(=O)N=C1O: 22.4, 61.5
C=C(S)N(P)OC → CON(P)C(C)=S: -16.1, 43.0